[3+2] cycloaddition: 9 computed examples (gas phase, electronic energies; relative to separate molecules; closed-shell steps only; machine-learned potential, ±0.8 kcal/mol)

(barrier, reaction energy; kcal/mol)
O=C1C=C(C(=O)O)C(=O)N1.O=[N+]([O-])O | O=C1C=C(C2(O)OON(O)O2)C(=O)N1 | 61 | +61
O=C1C=C(C(=O)O)C(=O)N1.O=[N+]([O-])O | O=C1NC(=O)[C@@]2(C(=O)O)ON(O)O[C@@H]12 | 31 | 0
N=C=NCCF.[N-]=[N+]=N | N=c1[nH]nnn1CCF | 31 | -25
C#[N+][O-].N=C=NCC1CCC1 | c1no/c(=N\CC2CCC2)[nH]1 | 17 | -52
C=[O+][O-].N#CC1=CC(=O)NC1=O | O=C1C=C(C2=NCOO2)C(=O)N1 | -5 | -56
C=[N+]=[N-].O=C1C=C(Cl)C(=O)N1 | O=C1NC(=O)[C@@]2(Cl)CN=N[C@@H]12 | 10 | -33
N=C=NCC(F)(F)F.[N-]=[N+]=N | N=c1[nH]nnn1CC(F)(F)F | 29 | -24
C=[O+][O-].O=C1C=CC(=O)N1 | O=C1C=CC2(N1)OCOO2 | -2 | -41
C#[N+][O-].N=C=NCN | NC/N=c1/[nH]cno1 | 17 | -52